Easiest reactions found, calculated (electronic energies, gas phase; relative to separate molecules; from a machine-learned potential)

**C/C=C\CF.CC/C=C/C1=COO1**

| product | barrier (kcal/mol) | reaction energy (kcal/mol) | kind |
|---|---|---|---|
| CC[C@H]1C=C2OO[C@H]2[C@@H](CF)[C@H]1C | 30.4 ± 2.2 | -36.2 ± 0.9 | [4+2] cycloaddition |